Calculated reaction path (electronic energies, gas phase; from a machine-learned potential, ±0.7 kcal/mol)

COC(=O)/C(Br)=C1\NC1O → CO/C(O)=C(\Br)C1=NC1O ([1,5] hydrogen shift)

Reactant (Å):
C 3.355 0.253 0.137
O 2.123 0.664 -0.468
C 1.034 0.166 0.118
O 1.052 -0.576 1.074
C -0.225 0.610 -0.510
Br -0.232 1.912 -1.869
C -1.372 0.072 -0.105
N -1.890 -0.877 0.749
C -2.818 -0.004 0.015
O -3.665 -0.588 -0.893
H 4.132 0.773 -0.410
H 3.368 0.531 1.187
H 3.475 -0.823 0.051
H -1.729 -0.791 1.746
H -3.326 0.792 0.543
H -3.195 -1.312 -1.319

Transition state (Å), 19.7 kcal/mol above it:
C 3.134 0.265 0.523
O 2.073 0.690 -0.344
C 0.879 0.190 -0.081
O 0.725 -0.608 0.893
C -0.211 0.612 -0.879
Br -0.052 1.919 -2.213
C -1.405 0.113 -0.430
N -1.627 -0.746 0.553
C -2.782 -0.007 0.012
O -3.751 -0.703 -0.663
H 4.022 0.752 0.138
H 2.935 0.578 1.544
H 3.240 -0.815 0.489
H -0.524 -0.806 1.061
H -3.242 0.769 0.610
H -3.328 -1.404 -1.169

Product (Å), at +9.7 kcal/mol:
C 3.172 0.057 0.302
O 2.049 0.637 -0.378
C 0.847 0.270 0.012
O 0.806 -0.613 0.998
C -0.283 0.775 -0.571
Br -0.204 2.027 -1.964
C -1.513 0.321 -0.059
N -1.881 -0.504 0.870
C -2.930 0.095 0.000
O -3.609 -0.706 -0.897
H 4.040 0.489 -0.182
H 3.154 0.318 1.356
H 3.169 -1.023 0.188
H -0.131 -0.825 1.213
H -3.613 0.802 0.447
H -2.986 -1.321 -1.291

Bond lengths, start to saddle to product (Å; atoms in order): N8–H14 1.01, 1.22, 1.81; O4–H14 2.87, 1.28, 0.98